Retro-[4+2] cycloaddition, calculated (electronic energies, gas phase; products apart; closed-shell steps only)

barrier, reaction energy in kJ/mol
CC1CC(=O)N=C=N1 → C=CC.N#CN=C=O: 75 ± 2, -8 ± 2
C1=CCOCC=1 → C#CC=C.C=O: 127 ± 2, 8 ± 1
CC1CC(=O)N=C=N1 → C/C=N/C#N.C=C=O: 143 ± 2, 44 ± 2
CNC1=C=C(C)OCC1C → C=O.CC#C/C(=C\C)NC: 150 ± 3, 65 ± 3
C/C(CO)=C1/C#CCOC1 → C=C=C=C=C(C)CO.C=O: 152 ± 2, 37 ± 2
O=C(S)C1=CCC(O)CO1 → C=CC(=O)C(=O)S.C=CO: 228 ± 3, 116 ± 3
CC1=CSCC(S)C1 → C=C(C)C=S.C=CS: 234 ± 2, 175 ± 2
CC1(N)CCNC=N1 → C/C(N)=N\C=N.C=C: 244 ± 3, 129 ± 2
C1=C=C2CCC=1CC2 → C1#CCCC#C1.C=C: 254 ± 1, 177 ± 2
C[Si]1(S)CN=C(Cl)SC1 → C=NC(=S)Cl.C=[Si](C)S: 287 ± 3, 283 ± 3